Isomers by computed energy, kcal/mol (gas phase, no zero-point energy; best shapes found; machine-learned potential, ±0.6 kcal/mol)

C[C@@H]1NCS[C@H](C)O1 < CC1NCSCCO1 < C=N[C@@H](C)O[C@@H](C)S < C=COC(C)SCN
0.0, 8.2, 20.4, 23.7

CC[C@@H]1COC(=S)[C@@H]1CF < OCC1CCC(S)=C1CF < CCC1COC(S)=C1CF < CCC(CO)C(=C=S)CF
0.0, 7.0, 12.7, 26.8

CC(Cl)C(=S)S < CS/C(S)=C/Cl < C[SH+]/C([S-])=C/Cl
0.0, 9.3, 42.1

NC(=O)C1CP1 < NC(=O)/C=C/P < N=C(O)/C=C/P < N/C(O)=C/C=P < O=C1NC1CP < NC(O)=C=CP
0.0, 5.7, 16.4, 20.9, 39.9, 45.8

C=C(C#N)C(=C)CN < N#CC1=C(CN)CC1 < N=C1NCC2=C1CC2 < N#C[C@@H]1CC[C@]12CN2 < N=C=C1CC/C1=C\N < N=C=C1CC=C1CN < N=C=C1CCC12CN2
0.0, 6.3, 14.3, 16.3, 29.1, 36.2, 45.9

ClCC/N=N/Br < [NH-]/[N+](=C/Cl)CBr < C=[N+]([NH-])C(Cl)Br < ClC1CN1NBr
0.0, 18.8, 20.7, 28.6